Calculated reactions and barriers (electronic energies, gas phase; machine-learned potential)

C[C:1]12C[B-:2]1(/[S+]=C\[CH:5](O)[CH2:4]C)[C:3]2=O>>C[C:1](C[B:2](S/C=[CH:5]/O)[CH2:4]C)=[C:3]=O
broken C1–B2, B2–C3, C4–C5; formed B2–C4
barrier 194 ± 9 kJ/mol   energy change -154 ± 4 kJ/mol